Calculated relative energies of isomers, kcal/mol (gas phase, no zero-point energy; best shapes found)

isomer,energy
CC1=NCS1,0.0
C=C1NCS1,11.9 ± 0.3
C=[NH+]C(=C)[S-],25.5 ± 0.3

isomer,energy
C/C=N\C(=O)NC,0.0
C=NC(=O)NCC,1.4 ± 0.5
C/C=N/C(O)=N\C,14.1 ± 0.5
C=N/C(O)=N\CC,19.1 ± 0.5
C=[NH+]/C([O-])=N/CC,33.7 ± 0.5
CCN1C(=O)N1C,50.2 ± 0.5

isomer,energy
N[C@@](O)(CO)[C@@]1(N)CS1,0.0
N=C(CS)C(N)(O)CO,0.0
N/C(=C/S)C(N)(O)CO,0.6 ± 0.6

isomer,energy
C=C1CNC(Cl)(Cl)C(=O)N1,0.0
CC1=NC(=O)C(Cl)(Cl)NC1,5.0 ± 0.7
CC1=NC2(O)N(C1)C2(Cl)Cl,28.1 ± 0.7
C/C(C=N)=N/C(O)=C(Cl)Cl,31.0 ± 0.7